Calculated barriers (gas phase, no zero-point energy; relative to separate molecules; closed-shell steps only; from a machine-learned potential)

C=C/C=C/CCO.FB(F)F
- OCCC(F)/C=C/CB(F)F: activation energy 61.0 ± 0.8 kcal/mol
BC.C=C/C=C/c1ccco1
- C=CC(BC)Cc1ccco1: activation energy 3.9 ± 0.8 kcal/mol  (addition)
- C=CC(BC)/C=C1\CC=CO1: activation energy 28.5 ± 0.8 kcal/mol  (addition)
- CBC(/C=C/C)c1ccco1: activation energy 50.3 ± 0.8 kcal/mol  (addition)
N[C@@H]1COC[C@@H]1S
- NCCOCC=S: activation energy 68.0 ± 0.6 kcal/mol
- N=CCOCCS: activation energy 98.7 ± 0.5 kcal/mol
- COCC(N)C=S: activation energy 110.2 ± 0.5 kcal/mol
C/C(=C/C#N)C1CC1
- CC1=CCCN=C=C1: activation energy 54.8 ± 2.1 kcal/mol  ([1,5] shift of a group)
- C=C/C=C(/C)CC#N: activation energy 56.5 ± 0.6 kcal/mol
NC(O)/C=C(/Br)CO
- N.O=C/C=C(/Br)CO: activation energy 38.8 ± 0.6 kcal/mol  (loss of ammonia)
- N=C/C=C(/Br)CO.O: activation energy 55.3 ± 0.6 kcal/mol  (loss of water)
- N/C=C\C(Br)=C/O.O: activation energy 60.3 ± 0.6 kcal/mol  (loss of water)
- NC=C=C(Br)CO.O: activation energy 65.7 ± 0.6 kcal/mol  (loss of water)
- NC1C=C(Br)CO1.O: activation energy 66.6 ± 0.6 kcal/mol  (loss of water)
- Br.NC(O)C=C=CO: activation energy 67.7 ± 0.6 kcal/mol  (loss of hydrogen bromide)
CNC(=C=O)C(C)Br
- C/C=C(/NC)C(=O)Br: activation energy 27.5 ± 0.6 kcal/mol  ([1,3] shift of a group)
- C=[NH+]/C(=C/[O-])C(C)Br: activation energy 34.9 ± 0.6 kcal/mol  ([1,4] hydrogen shift)
- CN[C@@]1(C=O)C[C@@H]1Br: activation energy 48.2 ± 0.6 kcal/mol
- CN[C@@]1(C=O)C[C@H]1Br: activation energy 53.0 ± 2.1 kcal/mol
- C=N.CC(Br)C#CO: activation energy 64.4 ± 0.6 kcal/mol
- C=CBr.CNC#CO: activation energy 73.1 ± 0.6 kcal/mol
C=C(C)CC#N.F
- CC(C)(F)CC#N: activation energy 43.4 ± 0.5 kcal/mol  (addition)
- C=C(C)CC(=N)F: activation energy 46.8 ± 0.5 kcal/mol  (addition)
- CC(CF)CC#N: activation energy 54.1 ± 0.5 kcal/mol  (addition)
- CC1(CF)CC1=N: activation energy 70.1 ± 0.5 kcal/mol
C=C/C=C\CC.C=P(C)(C)C
- C=CC1C(CC)CP1(C)(C)C: activation energy 20.4 ± 0.8 kcal/mol  ([2+2] cycloaddition)